Calculated reaction path (gas phase, electronic energies; ±2 kJ/mol)

C=C(O)C(=S)COC → C=C(O)C(=C)S.C=O (loss of formaldehyde)

Reactant (Å):
C 1.0 -1.4 1.1
C 0.0 -0.6 1.5
O -0.1 -0.2 2.8
C -0.9 -0.0 0.5
S -2.1 1.0 1.0
C -0.8 -0.4 -1.0
O 0.4 -0.2 -1.5
C 0.7 1.2 -1.6
H 1.6 -1.8 1.9
H 1.2 -1.7 0.1
H -0.9 0.4 2.8
H -1.0 -1.5 -1.0
H -1.6 0.1 -1.5
H 0.9 1.6 -0.6
H 1.6 1.3 -2.2
H -0.1 1.7 -2.1

Transition state (Å), 199 kJ/mol above it:
C 0.5 -2.2 1.2
C 0.1 -0.9 1.3
O 0.4 -0.2 2.4
C -0.7 -0.3 0.3
S -1.4 1.3 0.6
C -0.7 -0.6 -1.0
O 0.7 0.5 -1.6
C 0.5 1.8 -1.4
H 1.1 -2.6 2.0
H 0.3 -2.8 0.4
H -0.0 0.7 2.3
H -0.2 -1.5 -1.4
H -1.5 -0.3 -1.7
H -0.4 1.9 -0.4
H 1.3 2.3 -0.9
H -0.1 2.4 -2.1

Product (Å), at +59 kJ/mol:
C -0.1 -2.6 1.9
C -0.1 -1.3 1.8
O 0.1 -0.5 2.9
C -0.4 -0.6 0.5
S -1.5 0.8 0.7
C 0.1 -1.0 -0.7
O -0.2 2.2 -2.3
C 0.7 2.9 -2.7
H 0.2 -3.1 2.9
H -0.3 -3.3 1.1
H -0.0 0.4 2.6
H 0.8 -1.8 -0.7
H -0.2 -0.5 -1.6
H -1.2 1.4 -0.5
H 1.7 2.5 -2.7
H 0.5 3.9 -3.1

Changing bonds at start, saddle and product (Å; atoms numbered as listed): C6-O7 1.41, 1.91, 3.66; C8-H14 1.09, 1.39, 3.29; S5-H14 3.44, 1.56, 1.34


COC/[NH+]=C/CCF → CO/C=[NH+]\CCCF ([1,3] hydrogen shift)

Reactant (Å):
C 0.1 0.6 -0.8
C 0.8 1.7 -1.4
N 0.4 -0.0 0.3
C 1.7 2.5 -0.4
F 2.6 1.6 0.3
H -0.8 0.2 -1.3
H 0.1 2.4 -1.8
H 1.5 1.3 -2.2
H 1.3 0.3 0.8
H 1.1 3.0 0.4
H 2.3 3.2 -0.9
C -0.3 -1.2 0.9
O -1.3 -1.4 0.1
C -2.1 -2.6 0.6
H 0.5 -2.0 1.0
H -0.6 -0.9 1.9
H -1.5 -3.4 0.5
H -2.9 -2.7 -0.1
H -2.5 -2.4 1.6

Transition state (Å), 247 kJ/mol above it:
C -0.0 0.7 -0.9
C 1.1 1.6 -0.6
N 0.1 -0.5 -1.7
C 0.8 2.5 0.6
F 0.6 1.6 1.7
H -1.1 1.0 -0.7
H 1.2 2.2 -1.5
H 2.0 1.0 -0.5
H 1.0 -0.6 -2.1
H -0.0 3.1 0.4
H 1.7 3.1 0.8
C -0.1 -1.2 -0.4
O -1.3 -1.8 -0.3
C -1.5 -2.5 0.9
H 0.8 -1.6 -0.1
H -0.1 -0.2 0.4
H -0.7 -3.2 1.1
H -2.4 -3.0 0.8
H -1.5 -1.8 1.7

Product (Å), at -36 kJ/mol:
C -0.1 0.8 -0.4
C 1.0 1.8 -0.5
N 0.3 -0.5 -1.0
C 0.6 3.1 0.2
F 0.2 2.8 1.5
H -1.0 1.1 -1.0
H 1.3 2.0 -1.5
H 1.9 1.4 0.1
H 0.9 -0.5 -1.8
H -0.3 3.5 -0.3
H 1.4 3.8 0.2
C -0.0 -1.7 -0.5
O -0.8 -1.8 0.5
C -1.1 -3.1 1.0
H 0.4 -2.6 -1.0
H -0.4 0.6 0.6
H -0.4 -3.8 0.7
H -2.1 -3.4 0.5
H -1.2 -3.0 2.1

Bond lengths, start to saddle to product (Å; atoms in order): C12-H16 1.09, 1.23, 2.57; C1-H16 3.12, 1.52, 1.09


CO[C@@]12C[C@@H](S1)[C@H]2F → CO/C(=C\F)CC=S

Reactant (Å):
C 1.8 0.3 1.3
O 1.3 0.7 0.0
C 0.0 0.3 -0.2
C -0.5 -1.2 -0.2
C -1.7 -0.3 -0.6
S -1.5 0.8 0.8
C -0.7 0.5 -1.5
F -1.1 1.7 -1.8
H 1.8 -0.8 1.4
H 1.2 0.7 2.1
H 2.8 0.7 1.4
H -0.7 -1.7 0.8
H -0.1 -1.8 -0.9
H -2.7 -0.7 -0.9
H -0.3 -0.0 -2.3

Transition state (Å), 132 kJ/mol above it:
C 1.7 0.3 1.3
O 1.2 0.7 0.0
C 0.3 -0.0 -0.6
C -0.4 -1.2 -0.2
C -1.6 -0.2 -0.4
S -1.9 0.9 1.0
C -0.6 0.5 -1.5
F -0.6 1.8 -1.8
H 2.0 -0.8 1.3
H 0.8 0.4 2.0
H 2.5 0.9 1.6
H -0.3 -1.6 0.9
H -0.4 -2.0 -0.9
H -2.5 -0.6 -0.9
H -0.7 -0.1 -2.5

Product (Å), at -48 kJ/mol:
C 1.3 0.8 1.2
O 0.6 1.1 -0.1
C 0.2 0.0 -0.8
C -0.6 -1.0 -0.1
C -1.9 -0.4 0.5
S -2.3 -0.5 2.1
C 0.4 -0.0 -2.1
F 1.1 0.9 -2.7
H 2.1 0.2 1.0
H 0.6 0.3 1.9
H 1.6 1.8 1.6
H -0.1 -1.5 0.7
H -0.9 -1.8 -0.8
H -2.5 0.1 -0.2
H 0.0 -0.8 -2.7

Bond lengths, start to saddle to product (Å; atoms in order): C3-S6 1.91, 2.84, 3.80; C5-C7 1.54, 1.63, 3.48